Computed reactions, easiest found (electronic energies, gas phase; reactants and products apart; closed-shell steps only; machine-learned potential, ±0.8 kcal/mol)

From C=C(Cl)C(C)(F)O[SiH3]

| product | barrier (kcal/mol) | reaction energy (kcal/mol) | kind |
|---|---|---|---|
| C=C(Cl)C(C)=O.F[SiH3] | 32 | -3 |  |
| C/C(F)=C(/C)Cl.O=[SiH2] | 53 | +31 |  |
| C=CC(C)(F)O[SiH2]Cl | 68 | -41 |  |
| C=C(F)C(=C)Cl.O[SiH3] | 71 | +21 |  |


From C#CC(=C)C#N.C[SiH]1CCC1

| product | barrier (kcal/mol) | reaction energy (kcal/mol) | kind |
|---|---|---|---|
| C=C=C(C#N)C[Si]1(C)CCC1 | 36 | -37 | addition |
| C#CC(C)=C=N[Si]1(C)CCC1 | 41 | -30 | addition |
| C=C(C#N)/C=C\[Si]1(C)CCC1 | 42 | -49 | addition |
| C=C(C#N)C1=C[SiH](C)CCC1 | 58 | -66 |  |


From CC(N)C(=S)S.CC1(NO)CC1

| product | barrier (kcal/mol) | reaction energy (kcal/mol) | kind |
|---|---|---|---|
| CC(N)C(=S)ONC1(C)CC1.S | 51 | 0 |  |
| C[C@H](N)[C@H](S)SONC1(C)CC1 | 62 | +2 | addition |